Substitution at carbon: 12 computed examples (electronic energies, gas phase; relative to separate molecules; products apart, ions in contact; closed-shell steps only)

barrier, reaction energy in kcal/mol
- C#[N+][O-].CN(C)/C=C/N(C)C → C#[N+]OC.C[N-]/C=C/N(C)C: 75.0 ± 2.2, 47.6 ± 2.1
- C=CN(C)C.C=[N+]=[N-] → C=C[N+]([CH2-])(C)C.N#N: 24.9 ± 0.6, -0.3 ± 0.6
- C=[N+]=[N-].O=C=CBr → C=N/N=C\Br.[C-]#[O+]: 31.6 ± 0.5, -28.3 ± 0.5
- C=[N+]=[N-].O=C=Cc1ccccc1 → C=N/N=C\c1ccccc1.[C-]#[O+]: 34.5 ± 0.8, -19.6 ± 0.8
- CN(C)/C=C\F.CS → CC(F)C=[N+](C)C.[SH-]: 76.1 ± 2.1, 41.3 ± 2.1
- CN(C)/C=C/[SiH3].CS → C[N+](C)(C)/C=C/[SiH3].[SH-]: 76.0 ± 0.6, 34.3 ± 0.6
- CN(C)/C=C\Br.CNC → CN(C)/C=C\[NH+](C)C.[Br-]: 34.5 ± 0.7, -7.3 ± 0.7
- CN.CN(C)/C=C/Cl → C[NH2+]/C=C/N(C)C.[Cl-]: 45.3 ± 0.6, -15.3 ± 0.6
- CS.O=C=C[N+](=O)[O-] → CO[N+](=O)C=C=O.[SH-]: 66.6 ± 2.1, 56.3 ± 2.1
- C=[N+](C)[O-].COC(=O)/C=C/N(C)C → C=N[O-].COC(=O)/C=C/[N+](C)(C)C: 77.6 ± 2.2, 37.0 ± 0.9
- C=C=O.C=[N+]=[N-] → C=NN=C.[C-]#[O+]: 33.1 ± 0.4, -18.1 ± 0.4
- CN(C)/C=C/[N+](=O)[O-].CS → CO[N+](=O)/C=C/N(C)C.[SH-]: 63.0 ± 2.2, 53.5 ± 2.1